Addition, calculated barrier and reaction energy (gas phase, no zero-point energy; relative to separate molecules; closed-shell steps only; from a machine-learned potential)

(barrier, reaction energy; kJ/mol)
BC.NCC1=CC(=O)OC1=O | CB[C@H]1C(=O)OC(=O)[C@@H]1CN | -1 ± 3 | -135 ± 3
C=C/C=C/OC.O=C1C=C(S)C(=O)O1 | CO/C=C/[C@H](C)[C@H]1C(=O)OC(=O)C1=S | 63 ± 4 | -66 ± 4
CS.O=C1C=C(OC(F)(F)F)C(=O)O1 | CS[C@H]1C(=O)OC(=O)[C@@H]1OC(F)(F)F | 195 ± 4 | -74 ± 4
Br.O=C(O)CC1=CC(=O)OC1=O | O=C(O)C[C@H]1C(=O)OC(=O)[C@@H]1Br | 147 ± 4 | -49 ± 4
Br.C=CC1=CC(=O)OC1=O | O=C1C=C(CCBr)C(=O)O1 | 173 ± 3 | -79 ± 3
C=CO.COC1=CC(=O)OC1=O | COC1=CC(O)(CC=O)OC1=O | 90 ± 2 | -58 ± 2
CS.O=C1C=C(C(F)(F)F)C(=O)O1 | CS[C@H]1C(=O)OC(=O)[C@@H]1C(F)(F)F | 147 ± 4 | -102 ± 4
CO.O=C1C=C(C(=O)O)C(=O)O1 | O=C1OC(=O)C(CO)C1=C(O)O | 235 ± 2 | -89 ± 2
O.O=C1C=C([SiH3])C(=O)O1 | O=C1OC(O)(O)C=C1[SiH3] | 173 ± 3 | -12 ± 3
O=C1C=C(CO)C(=O)O1.c1ccoc1 | O=C1CC(CO)(c2ccoc2)C(=O)O1 | 268 ± 2 | -98 ± 2
N.O=C1C=C([SiH3])C(=O)O1 | NC1(O)C=C([SiH3])C(=O)O1 | 149 ± 3 | -17 ± 3
F.O=C1C=C(O)C(=O)O1 | O=C1OC(=O)[C@H](F)[C@H]1O | 289 ± 3 | 18 ± 3
B.O=C1C=C(C(=O)O)C(=O)O1 | BOC1=C(C(=O)O)CC(=O)O1 | 191 ± 4 | -198 ± 3
CC1=CC(=O)OC1=O.CS | CSC1(C)CC(=O)OC1=O | 195 ± 3 | -81 ± 3
C1=CCC=C1.O=C1C=C(C(=O)O)C(=O)O1 | O=C1C=C(C(=O)OC2C=CCC2)C(=O)O1 | 121 ± 3 | -53 ± 3
CCO.O=C1C=C([SiH3])C(=O)O1 | CCOC1([SiH3])CC(=O)OC1=O | 196 ± 3 | -35 ± 3
O=C1C=C(Br)C(=O)O1.O=CO | O=CO[C@H]1C(=O)OC(=O)[C@@H]1Br | 153 ± 3 | -33 ± 3
BC1=C(S)NC1.OC1=C(Cl)SC1 | B[C@]1([C@@]2(Cl)SC[C@@H]2O)CN=C1S | 157 ± 4 | -119 ± 4
CO.O=C1C=CC(=O)O1 | COC1(O)C=CC(=O)O1 | 148 ± 2 | -29 ± 2
O=C1C=C(S)C(=O)O1.c1cc[nH]c1 | O=C1OC(=O)[C@H](n2cccc2)[C@H]1S | 244 ± 4 | -33 ± 4
C=CCC1=CC(=O)OC1=O.F | O=C1C=C(CCCF)C(=O)O1 | 214 ± 3 | -55 ± 3
C#CC1=CC(=O)OC1=O.Cl | C=C(Cl)C1=CC(=O)OC1=O | 192 ± 3 | -140 ± 3
C=C(C)C1=CC(=O)OC1=O.Cl | C/C(CCl)=C1/CC(=O)OC1=O | 152 ± 3 | -55 ± 3
CC(=O)OC1=CC(=O)OC1=O.F | CC(=O)O[C@H]1C(=O)OC(=O)[C@@H]1F | 257 ± 4 | -16 ± 4
O=C1C=CC(=O)O1.Oc1ccccc1 | O=C1C[C@H]([C@@H]2C=CC=CC2=O)C(=O)O1 | 132 ± 3 | -27 ± 2